Addition, calculated (gas phase, electronic energies; relative to separate molecules; ±0.8 kcal/mol)

(barrier, reaction energy; kcal/mol)
- C/C(N)=C\C=N.CC1=NCN=C1 → C[C@H](N)[C@H](C=N)[C@]1(C)C=NC=N1: 31, -8
- C#CCN=C.FN1CC1=S → C=NC=C=CSC1CN1F: 22, -34
- C/C(N)=C\C=N.CC1=NCN=C1 → C=C(N)[C@H](C=N)[C@@]1(C)C=NCN1: 36, -1
- CC(C)([SiH3])P.CC/C(Cl)=N/C → CCC(Cl)N(C)[SiH2]C(C)(C)P: 47, -35
- CC(C)([SiH3])P.CC/C(Cl)=N/C → CCC(Cl)(NC)PC(C)(C)[SiH3]: 42, -13
- C=C(Cl)SCS.CC(=S)C(S)Cl → C=C(S[C@](C)(Cl)SCS)[C@@H](S)Cl: 30, -17